Calculated relative energies of isomers, kcal/mol (gas phase, electronic energies; best shapes found; machine-learned potential, ±0.5 kcal/mol)

C[C@@]12CC[C@]1(C)S2 < CC(=S)C1(C)CC1 < CC1=CCC1(C)S < C=C1CCC1(C)S
0.0, 1.2, 4.6, 5.6

---

CN(C)C/C(O)=C\[N+](=O)[O-] < CN(C)C/C(O)=C\ON=O < C[N+](C)=C/C(O)=C\N([O-])O < CN(C)CC(O)=C=[N+]([O-])O < CON1C=C(O)CN(C)O1
0.0, 6.1, 14.7, 41.7, 45.8

---

CC(=O)CC#N < C/C(O)=C/C#N < CC(=O)C=C=N < [C-]#[N+]/C=C(/C)O < C=C(O)C=C=N < CC(O)=C=C=N
0.0, 2.1, 19.4, 26.8, 33.4, 41.4

---

C=C/C=C(\C)CC(=C)C < C=CCC(=C)CC(=C)C < C=C(C)CC1(C)C=CC1
0.0, 5.8, 12.6